Calculated reaction path (gas phase, electronic energies; machine-learned potential, ±0.5 kcal/mol)

CC(C)(N)N → CC(C)=N.N (loss of ammonia)

15
reactant, positions in Å
C 1.338 -0.493 -0.078
C -0.087 0.031 0.059
C -0.746 0.145 -1.306
N -0.838 -0.931 0.851
N -0.145 1.362 0.686
H 1.937 0.194 -0.675
H 1.805 -0.585 0.904
H 1.344 -1.471 -0.555
H -0.736 -0.820 -1.805
H -0.221 0.870 -1.928
H -1.777 0.476 -1.193
H -1.751 -0.546 1.057
H -0.378 -1.082 1.741
H 0.362 1.347 1.564
H 0.314 2.048 0.099

15
transition state, 58.0 kcal/mol above the reactant
C 1.357 -0.551 0.053
C -0.111 -0.176 -0.003
C -0.596 0.088 -1.417
N -1.032 -0.940 0.747
N -0.337 1.222 0.782
H 1.990 0.169 -0.467
H 1.690 -0.637 1.088
H 1.482 -1.521 -0.421
H -0.533 -0.842 -1.976
H -0.003 0.849 -1.929
H -1.643 0.385 -1.392
H -1.151 0.509 1.223
H -0.529 -1.489 1.441
H 0.398 1.419 1.451
H -0.560 2.056 0.245

15
product, +7.5 kcal/mol relative to the reactant
C 1.298 -1.031 -0.057
C -0.191 -0.862 -0.150
C -0.712 -0.367 -1.465
N -1.013 -1.082 0.801
N -0.060 2.229 0.837
H 1.780 -0.072 -0.253
H 1.597 -1.383 0.928
H 1.650 -1.737 -0.809
H -0.384 -1.018 -2.275
H -0.311 0.629 -1.660
H -1.797 -0.327 -1.445
H -0.755 1.507 0.994
H -0.511 -1.406 1.627
H 0.398 2.384 1.725
H -0.565 3.079 0.623

Changing bonds at start, saddle and product (Å; atoms numbered as listed): C2–N5 1.47, 1.62, 3.25; N4–H12 1.01, 1.53, 2.61; N5–H12 2.52, 1.17, 1.01


CCOC(F)/N=N/C → C=NNC(F)OCC ([1,3] hydrogen shift)

17
reactant, positions in Å
C -2.115 -0.285 2.259
C -1.885 -0.072 0.786
O -0.521 -0.396 0.505
C -0.190 -0.223 -0.801
F -0.741 -1.210 -1.582
N 1.257 -0.393 -0.894
N 1.785 0.618 -1.377
C 3.232 0.487 -1.501
H -1.443 0.339 2.844
H -1.942 -1.326 2.523
H -3.141 -0.028 2.515
H -2.066 0.970 0.505
H -2.537 -0.710 0.188
H -0.517 0.737 -1.209
H 3.687 1.283 -0.916
H 3.488 0.657 -2.545
H 3.576 -0.489 -1.166

17
transition state, 66.6 kcal/mol above the reactant
C -2.014 -0.900 2.171
C -1.786 -0.149 0.886
O -0.381 -0.173 0.618
C -0.050 0.384 -0.574
F -0.481 -0.419 -1.613
N 1.393 0.478 -0.611
N 1.863 1.171 -1.598
C 3.089 0.568 -1.807
H -1.459 -0.442 2.987
H -1.688 -1.932 2.066
H -3.074 -0.895 2.423
H -2.110 0.893 0.970
H -2.320 -0.615 0.059
H -0.480 1.375 -0.744
H 3.884 1.172 -2.225
H 2.964 -0.404 -2.276
H 2.575 -0.154 -0.598

17
product, -3.6 kcal/mol relative to the reactant
C -2.065 -0.880 2.137
C -1.766 -0.180 0.836
O -0.358 -0.269 0.611
C 0.054 0.399 -0.505
F -0.522 -0.207 -1.628
N 1.461 0.321 -0.547
N 2.006 1.084 -1.550
C 3.132 0.705 -2.010
H -1.539 -0.403 2.960
H -1.757 -1.922 2.084
H -3.135 -0.845 2.337
H -2.050 0.875 0.881
H -2.295 -0.644 0.005
H -0.266 1.440 -0.546
H 3.596 1.319 -2.765
H 3.635 -0.200 -1.671
H 1.795 -0.637 -0.495

Bond lengths, start to saddle to product (Å; atoms in order): C8–H17 1.09, 1.50, 2.43; N6–H17 2.34, 1.34, 1.02